Calculated barriers for different R in [R]C=C=O with methanethiol (addition) (gas phase, electronic energies; relative to separate molecules; lowest routes found; from a machine-learned potential)

R = propargyl: C#CCC=C=O.CS → C#CCC(C=O)SC

| R | barrier (kcal/mol) | reaction energy (kcal/mol) |
|---|---|---|
| 2-furyl | 36 ± 2 | -21 ± 1 |
| cyclobutyl | 43 ± 2 | -24 ± 1 |
| propargyl | 43 ± 2 | -25 ± 1 |
| H | 49 ± 2 | -21 ± 1 |
| acetyl | 49 ± 2 | -15 ± 1 |